Calculated reaction energies (electronic energies, gas phase; products apart; closed-shell steps only; from a machine-learned potential, ±3 kJ/mol)

product, reaction energy (kJ/mol)

# OC1(CCl)CCC12CC2
CCl.O=C1CCC12CC2	+48  (loss of chloromethane)

---

# C=C(Cl)N(OC)C(C)(C)N
C/C(Cl)=N/C(C)(C)N.C=O	-130  (loss of formaldehyde)
CC(C)=N.CO/N=C(\C)Cl	+12
C=C(C)N.CO/N=C(\C)Cl	+28